Isomers by computed energy, kJ/mol (gas phase, electronic energies; best shapes found; machine-learned potential, ±3 kJ/mol)

OC12CNCC1=NNC2=S  0
OC12CNCC1=NN=C2S  64
C=[NH+]Cc1n[nH]c([S-])c1O  109

C[B-]1(C)[NH2+]C1(C=O)CC#N  0
C[B-]12CC(O)C1(CC#N)[NH2+]2  64
C[B-]12CC3OC(=N)CC31[NH2+]2  93